Calculated reaction path (electronic energies, gas phase; machine-learned potential, ±0.02 eV)

C[C@@H](F)[C@]1(C)C[C@H]1N → C=C[C@]1(C)C[C@H]1N.F (loss of hydrogen fluoride)

Start (Å)
C 0.445 1.946 1.361
C -0.432 0.735 1.148
F -1.724 1.200 0.883
C 0.015 -0.160 0.017
C 1.349 -0.818 0.268
C -0.344 0.250 -1.393
C -1.041 -0.915 -0.725
N -0.848 -2.295 -1.088
H 0.001 2.592 2.115
H 0.547 2.502 0.430
H 1.434 1.650 1.705
H -0.506 0.146 2.067
H 1.651 -1.443 -0.569
H 2.133 -0.075 0.406
H 1.311 -1.449 1.157
H -0.904 1.162 -1.537
H 0.380 0.019 -2.163
H -2.053 -0.719 -0.405
H -1.475 -2.538 -1.843
H 0.089 -2.459 -1.431

Saddle point (Å), 2.60 eV above the start
C 0.336 2.031 1.254
C -0.226 0.749 1.155
F -1.897 1.541 0.383
C 0.154 -0.210 0.097
C 1.359 -1.010 0.551
C 0.030 0.178 -1.357
C -0.886 -0.865 -0.752
N -0.802 -2.272 -1.045
H 0.348 2.517 2.220
H -0.808 2.246 0.739
H 1.109 2.296 0.546
H -0.800 0.360 1.986
H 1.668 -1.708 -0.223
H 2.201 -0.351 0.766
H 1.131 -1.590 1.446
H -0.398 1.139 -1.596
H 0.818 -0.172 -2.012
H -1.894 -0.526 -0.565
H -1.504 -2.511 -1.733
H 0.091 -2.511 -1.456

Product (Å), 0.50 eV from the start
C 0.152 2.047 1.168
C 0.056 0.716 1.247
F -2.767 1.869 0.266
C 0.415 -0.244 0.174
C 1.484 -1.224 0.602
C 0.376 0.201 -1.271
C -0.686 -0.729 -0.730
N -0.791 -2.122 -1.073
H -0.103 2.675 2.010
H -1.911 1.789 0.612
H 0.506 2.533 0.269
H -0.281 0.268 2.178
H 1.770 -1.894 -0.206
H 2.379 -0.689 0.917
H 1.137 -1.834 1.437
H 0.098 1.218 -1.504
H 1.120 -0.232 -1.926
H -1.656 -0.281 -0.562
H -1.382 -2.227 -1.888
H 0.111 -2.506 -1.319

Changing bonds at start, saddle and product (Å; atoms numbered as listed): C1-H10 1.09, 1.27, 2.15; C2-F3 1.40, 2.00, 3.20; F3-H10 2.66, 1.35, 0.93